[1,5] shift of a group, calculated (gas phase, no zero-point energy; closed-shell steps only)

barrier, reaction energy in kcal/mol
C=C/C=C1/CC=CC1C>>CC/C=C\C1=CC=CC1  66.0 ± 0.4  -3.2 ± 0.4
COCC(=O)C#CC(=N)C=N>>COCC(=C=C=C=N)OC=N  92.2 ± 0.8  +26.7 ± 0.8
C=CN(C)/C(CC)=N/C(=O)Br>>C=CN(C)C(=C)/N=C(/Br)OC  87.3 ± 0.8  +40.8 ± 0.8
CC(=O)C(C)/N=C(/C)N=O>>C/C=N/C(C)=N\OC(C)=O  33.5 ± 2.1  -26.9 ± 2.1
CC(C)=C1OC=C1C(=S)Cl>>CC(C)=C1SC(Cl)=C1C=O  29.4 ± 0.7  -18.5 ± 0.7
CC(=O)C(C)/N=C(/C)N=O>>CO/N=C(C)\N=C\C(C)=O  62.1 ± 2.1  -7.9 ± 2.1